Calculated relative energies of isomers, kcal/mol (electronic energies, gas phase; best shapes found; ±0.6 kcal/mol)

isomer,energy
CC[C@@H]1C[C@H](O)[C@@H](C)C1=O,0.0
CC[C@@H]1C[C@H](O)C(=O)[C@@H]1C,1.8
CC[C@@H]1CC(O)=C(C)[C@H]1O,9.5
C=C1[C@@H](O)[C@H](CC)C[C@@H]1O,18.6
CC[C@@H]1C[C@H](O)[C@@]2(C)O[C@@H]12,22.1

isomer,energy
C=C(C=C=N)CC,0.0
CCC(C)=C=C=N,12.1
C=C(C#CN)CC,12.6

isomer,energy
F/C=C1\CN[C@@]2(Br)O[C@@H]12,0.0
O=CC1(Br)NC/C1=C\F,1.7
F[C@@H]1OC[C@]2(Br)NC=C12,9.7
O=C[C@@]1(Br)N2C[C@@]21CF,19.9

isomer,energy
CO[Si@@](C)(F)[C@H](N)[C@H](P)Br,0.0
[CH2-][Si@](F)([NH2+]C[C@H](P)Br)OC,35.5
CO[Si@@](C)(F)[C@H]([NH3+])[C-](P)Br,61.8

isomer,energy
CC(N/C=C\Cl)C(=O)O,0.0
CC(N)C(=O)O/C=C\Cl,8.7
C/C(N)=C(\O)O/C=C\Cl,32.6

isomer,energy
C/C(=N/N)P(Cl)CO,0.0
C=C(NN)P(Cl)CO,9.1
NN[C]CCP(O)Cl,16.4